Easiest reactions found, calculated (electronic energies, gas phase; products apart; closed-shell steps only; ±3 kJ/mol)

Reactions of CC[SiH2]C(=O)C(C)NN

| product | reaction energy (kJ/mol) | barrier (kJ/mol) |
|---|---|---|
| C/C=C(/O)[SiH2]CC.N=N | 106 | 206 |
| CC[SiH2]/C(O)=C(\C)NN | 11 | 208 |
| CC[SiH2][C@H](O)[C@@H](C)N=N | 21 | 216 |
| CC[SiH2]C(=O)C(C)=N.N | -56 | 242 |
| CC[SiH2]NNC(C)C=O | -54 | 251 |